Easiest computed reactions found for CC(=O)CN=C=N, by partner (electronic energies, gas phase; reactants and products apart; closed-shell steps only; ±3 kJ/mol)

| partner | products | barrier (kJ/mol) | reaction energy (kJ/mol) |
|---|---|---|---|
| hydrogen bromide | CC(=O)C/N=C(/N)Br | 13 | -82 |
| formic acid | CC(=O)C/N=C(/N)OC=O | 54 | -60 |
| cyclopentadiene | CC(=O)CN1C(=N)[C@H]2C=C[C@@H]1C2 | 130 | -80 |
| methanol | COC(C)(O)CN=C=N | 133 | -55 |
| N,N-dimethylvinylamine | C=C(O)CN=C=N.C=CN(C)C | 196 | 49 |
| vinyl alcohol | CC(=O)CN(C=N)CC=O | 274 | -93 |